Calculated reactions, lowest barriers found (electronic energies, gas phase; products apart; closed-shell steps only; machine-learned potential, ±0.8 kcal/mol)

Reactions of CCCN(C(=O)F)C(C)(C)P

| product | barrier (kcal/mol) | reaction energy (kcal/mol) | kind |
|---|---|---|---|
| CC(C)=P.CCCNC(=O)F | 63.0 | +10.4 |  |
| CCCN(PC(C)C)C(=O)F | 65.5 | -13.6 |  |
| CCCN(C=O)C(C)(C)PF | 65.8 | -10.1 |  |

Reactions of CC#C/N=C1/[C@H](N)CO[C@@H]1F

| product | barrier (kcal/mol) | reaction energy (kcal/mol) | kind |
|---|---|---|---|
| CC=C=NC1=C(F)OCC1N | 59.5 | -2.4 | [1,5] hydrogen shift |
| CC(F)=C=NC1=COCC1N | 63.3 | +3.4 | [1,5] shift of a group |
| CC#C[N-]C1=C(N)C[OH+]C1F | 78.4 | +70.8 | hydrogen shift |